Loss of acetone: 8 computed examples (gas phase, electronic energies; products apart; closed-shell steps only)

(reaction energy, barrier; kcal/mol)
C=NC(C)(Cl)OC(C)C → C/N=C(/C)Cl.CC(C)=O: -0.8 ± 0.6, 43.0 ± 0.6
C=CC(C)(Cl)OC(=C)C → C=CC(=C)Cl.CC(C)=O: 2.3 ± 0.6, 51.4 ± 0.6
C=C(C)O[C@@]1(OC)N[C@@H]1F → CC(C)=O.COC1=NC1F: 6.4 ± 0.7, 39.3 ± 0.7
CC(O)OC(C)(C)O → CC(C)=O.CC(O)O: 9.5 ± 0.3, 45.4 ± 0.3
CC(C)ON(C#N)C(C)(C)O → CC(C)=O.CC(C)ON=C=N: 20.7 ± 0.8, 36.4 ± 0.8
C/C=C(/CN)C(C)(C)O → C/C=C/CN.CC(C)=O: 7.8 ± 0.6, 83.0 ± 0.6
CC(C)ON(C#N)C(C)(C)O → CC(C)(O)N=C=N.CC(C)=O: -28.9 ± 0.8, 32.6 ± 0.8
CC(C)OS/C(Br)=C\ON → CC(C)=O.NOCC(=S)Br: -7.3 ± 0.7, 35.5 ± 0.7